Calculated reaction path (electronic energies, gas phase; ±4 kJ/mol)

Nc1ccc(CC(=O)Cl)cc1.[CH2-]C#N → N#CCC1C=C(N)[CH-]C=C1CC(=O)Cl (addition)

Start (Å)
C -1.33 -1.28 0.61
C -1.33 -1.88 1.99
O -1.78 -1.46 3.00
Cl -0.44 -3.49 2.04
C -0.02 -0.59 0.35
C 1.08 -1.26 -0.17
C 2.28 -0.59 -0.41
C 2.39 0.77 -0.14
N 3.61 1.44 -0.36
C 1.29 1.45 0.38
C 0.10 0.78 0.62
H -1.51 -2.05 -0.13
H -2.14 -0.54 0.57
H 1.00 -2.31 -0.40
H 3.12 -1.13 -0.82
H 3.48 2.42 -0.55
H 4.15 1.03 -1.10
H 1.36 2.51 0.57
H -0.78 1.31 0.96
C -3.08 1.37 -0.81
C -2.70 0.34 -1.68
N -2.34 -0.58 -2.31
H -4.14 1.51 -0.69
H -2.51 2.29 -0.91

Saddle point (Å), 61 kJ/mol above the start
C -1.44 -1.64 0.57
C -1.51 -1.85 2.06
O -2.10 -1.23 2.87
Cl -0.44 -3.23 2.61
C -0.26 -0.78 0.26
C 0.84 -1.27 -0.41
C 1.95 -0.47 -0.70
C 1.98 0.84 -0.19
N 3.16 1.61 -0.32
C 0.90 1.35 0.50
C -0.35 0.63 0.57
H -1.36 -2.61 0.07
H -2.37 -1.15 0.28
H 0.84 -2.31 -0.72
H 2.80 -0.87 -1.24
H 2.96 2.59 -0.42
H 3.70 1.31 -1.12
H 0.96 2.35 0.92
H -1.00 0.90 1.39
C -1.64 1.49 -0.78
C -2.08 0.55 -1.74
N -2.37 -0.33 -2.45
H -2.45 1.93 -0.21
H -0.97 2.24 -1.19

Product (Å), 12 kJ/mol from the start
C -1.36 -1.85 0.38
C -1.33 -2.00 1.88
O -1.99 -1.44 2.69
Cl -0.00 -3.13 2.44
C -0.35 -0.81 0.00
C 0.86 -1.14 -0.57
C 1.89 -0.21 -0.71
C 1.80 0.98 0.06
N 2.99 1.72 0.30
C 0.63 1.34 0.67
C -0.63 0.64 0.26
H -1.12 -2.81 -0.07
H -2.39 -1.57 0.13
H 1.02 -2.17 -0.88
H 2.83 -0.48 -1.19
H 2.83 2.72 0.24
H 3.71 1.47 -0.36
H 0.61 2.13 1.41
H -1.40 0.76 1.03
C -1.18 1.30 -1.05
C -2.45 0.74 -1.50
N -3.48 0.30 -1.81
H -1.31 2.38 -0.90
H -0.42 1.15 -1.82

Bond lengths, start to saddle to product (Å; atoms in order): C11–C20 3.53, 2.06, 1.57